Lowest calculated barriers found (electronic energies, gas phase; products apart; closed-shell steps only)

{"reactant": "CSC(=O)CC(F)F", "reactions_kcal_mol": [{"product": "COC(=S)CC(F)F", "barrier": 63.8, "reaction_energy": 13.6, "error": 0.6, "type": "[1,3] shift of a group"}, {"product": "CSC(=O)/C=C/F.F", "barrier": 64.6, "reaction_energy": 19.8, "error": 0.6, "type": "loss of hydrogen fluoride"}, {"product": "CS.O=C=CC(F)F", "barrier": 67.6, "reaction_energy": 36.9, "error": 0.6, "type": "loss of methanethiol"}, {"product": "CS/C(O)=C\\C(F)F", "barrier": 68.0, "reaction_energy": 20.4, "error": 0.6, "type": "[1,3] hydrogen shift"}, {"product": "CSC(=O)/C=C\\F.F", "barrier": 68.1, "reaction_energy": 22.1, "error": 0.6, "type": "loss of hydrogen fluoride"}, {"product": "C=CF.CSC(=O)F", "barrier": 75.6, "reaction_energy": 24.3, "error": 0.6}, {"product": "CSC(=O)C(F)CF", "barrier": 101.5, "reaction_energy": 10.9, "error": 0.6}]}

{"reactant": "C=C(C=O)OCO", "reactions_kcal_mol": [{"product": "C=O.CC(=O)C=O", "barrier": 37.4, "reaction_energy": 7.7, "error": 0.3, "type": "loss of formaldehyde"}, {"product": "C=C1OCOC1O", "barrier": 43.9, "reaction_energy": -4.1, "error": 0.3}, {"product": "O=CC1COCO1", "barrier": 78.8, "reaction_energy": -2.0, "error": 0.3}]}